Isomers by computed energy, kJ/mol (gas phase, electronic energies; best shapes found; ±3 kJ/mol)

| isomer | energy |
|---|---|
| CC[C@]1(C)C[C@@H](C=O)C[C@@H]1C | 0 |
| CC[C@]1(C)C[C@H]2CO[C@]1(C)C2 | 6 |
| CC[C@]1(C)C[C@@H](CO)C=C1C | 28 |
| C=C1C[C@H](CO)C[C@@]1(C)CC | 46 |

| isomer | energy |
|---|---|
| COP(=O)(/C=C/CS)OC | 0 |
| COP1(O)=CC(CS)CO1 | 105 |
| COP(O)(=C/C=C\S)OC | 140 |
| COP(O)(=C=CCS)OC | 223 |
| COP1(O)(OC)C=C1CS | 246 |